Easiest reactions found, calculated (electronic energies, gas phase; products apart; ±0.8 kcal/mol)

{
  "reactant": "O=C(/C=C(\\O)C(F)F)CCF",
  "reactions_kcal_mol": [
    {
      "product": "O=C(/C=C(\\O)CCF)C(F)F",
      "barrier": 4,
      "reaction_energy": -1,
      "type": "[1,5] hydrogen shift"
    },
    {
      "product": "C=CC(=O)/C=C(\\O)C(F)F.F",
      "barrier": 73,
      "reaction_energy": 11,
      "type": "loss of hydrogen fluoride"
    },
    {
      "product": "C=CF.O=C=CC(O)C(F)F",
      "barrier": 78,
      "reaction_energy": 41
    },
    {
      "product": "C=CF.O=C/C=C(\\O)C(F)F",
      "barrier": 99,
      "reaction_energy": 30
    }
  ]
}